Computed reactions, easiest found (gas phase, no zero-point energy; reactants and products apart)

**C1C2=C1S2.C=C=C=CN=C**

| product | barrier (kJ/mol) | reaction energy (kJ/mol) |
|---|---|---|
| C=N[C@@H]1C#CC[C@]23C[C@]12S3 | -2 ± 3 | -305 ± 3 |
| C=N/C=C1\C(=C)[C@@]23C[C@@]12S3 | 29 ± 3 | -400 ± 3 |

---

**C=C=N/C=C/N.S=C=C1NN1**

| product | barrier (kJ/mol) | reaction energy (kJ/mol) |
|---|---|---|
| C=C=NC(C=N)C(S)=C1NN1 | 19 ± 3 | -138 ± 3 |
| C=C([N-]/C=C/N)C1(C#[S+])NN1 | 66 ± 3 | -53 ± 9 |

---

**N[Si@@H](S)C[C@H](O)S**

| product | barrier (kJ/mol) | reaction energy (kJ/mol) |
|---|---|---|
| C=CS.N[SiH](O)S | 142 ± 2 | -41 ± 2 |
| C=CO.N[SiH](S)S | 167 ± 2 | +23 ± 2 |
| N[SiH](S)CC=S.O | 171 ± 2 | +46 ± 2 |
| N[SiH](S)CC=O.S | 183 ± 2 | +42 ± 2 |
| C[C@@H](S)[OH+][Si@@H](N)[S-] | 219 ± 2 | +8 ± 2 |
| N[SiH](S)/C=C/S.O | 274 ± 2 | +52 ± 2 |

---

**C[SiH2]N=O.N#C[C@@H]1O[C@@H]1Br**

| product | barrier (kJ/mol) | reaction energy (kJ/mol) |
|---|---|---|
| C[SiH2]N(O)N=C=C1OC1Br | 166 ± 9 | +57 ± 9 |
| C[Si@H](N=O)[C@]1(Br)O[C@H]1C#N.[H][H] | 302 ± 9 | +16 ± 9 |